Calculated barriers (electronic energies, gas phase; relative to separate molecules; closed-shell steps only; from a machine-learned potential)

From CSCC(=O)C(=O)NO
- CS/C=C(/O)C(=O)NO: barrier 3.05 ± 0.03 eV  ([1,3] hydrogen shift)

* * *

From CCOC(N)(CC)C(=S)Cl
- CC/C(N)=C(/S)Cl.CC=O: barrier 1.69 ± 0.03 eV  (loss of acetaldehyde)
- CCC(=N)C(=S)Cl.CCO: barrier 2.59 ± 0.03 eV  (loss of ethanol)

* * *

From C[C@](F)(Cl)[C@H](S)NC=S
- C[C@](F)(Cl)[C@H](S)/N=C/S: barrier 1.79 ± 0.03 eV  ([1,3] hydrogen shift)
- C[C@](F)(Cl)[C@H]([S-])[NH2+]C=S: barrier 2.07 ± 0.03 eV  ([1,3] hydrogen shift)
- C[C@](F)(Cl)[C@H](S)/N=C\S: barrier 2.44 ± 0.03 eV
- C/C(F)=C(\S)NC=S.Cl: barrier 2.68 ± 0.03 eV  (loss of hydrogen chloride)
- CC(F)(Cl)/C=N/C=S.S: barrier 2.76 ± 0.03 eV  (loss of hydrogen sulfide)
- C=C(Cl)C(S)NC=S.F: barrier 2.88 ± 0.03 eV  (loss of hydrogen fluoride)
- C/C(Cl)=C(/S)NC=S.F: barrier 3.04 ± 0.03 eV  (loss of hydrogen fluoride)
- CC(F)Cl.S=CNC=S: barrier 3.65 ± 0.03 eV

* * *

From C=C(O)C1CS1.CC1=C(Cl)P1C
- CP1[C@H](Cl)[C@@]1(C)C/C(O)=C1/CS1: barrier 1.59 ± 0.04 eV  (addition)

* * *

From CC(O)C(C)(C)OCO
- C=O.CC(O)C(C)(C)O: barrier 2.06 ± 0.02 eV  (loss of formaldehyde)
- C=C(C)C(C)O.OCO: barrier 2.81 ± 0.02 eV
- CC(=O)C(C)C.OCO: barrier 2.92 ± 0.02 eV
- CC(C)=C(C)O.OCO: barrier 3.02 ± 0.02 eV
- C=CC(C)(C)OCO.O: barrier 3.23 ± 0.02 eV  (loss of water)
- C.CC(C)(C=O)OCO: barrier 4.15 ± 0.02 eV  (loss of methane)
- CC(C)OCO.CC=O: barrier 4.21 ± 0.02 eV  (loss of acetaldehyde)

* * *

From BrCN1COO1.C=C(O)CCC
- BrCN1COO1.CCCC(C)=O: barrier 1.60 ± 0.04 eV  (hydrogen shift, carried by another molecule)

* * *

From NC1=C2COC2NC1
- N=C1CNC=C1CO: barrier 0.73 ± 0.03 eV
- C=C1[C@H]2NC[C@]1(N)O2: barrier 1.57 ± 0.09 eV  ([1,3] shift of a group)
- Nc1c[nH]cc1CO: barrier 1.81 ± 0.03 eV
- N=C1CN[C@H]2OC[C@@H]12: barrier 3.45 ± 0.03 eV  ([1,3] hydrogen shift)

* * *

From CCC(N)(Br)OCCS
- CCC(=[NH2+])OCCS.[Br-]: barrier 0.39 ± 0.03 eV  (dissociation)
- C[C@H](Br)[C@@H](N)OCCS: barrier 2.44 ± 0.03 eV
- CCC(=N)Br.OCCS: barrier 2.61 ± 0.03 eV
- C/C=C(\N)Br.OCCS: barrier 2.86 ± 0.03 eV
- C=CS.CCC(N)(O)Br: barrier 3.01 ± 0.03 eV
- C=COC(N)(Br)CC.S: barrier 3.44 ± 0.09 eV  (loss of hydrogen sulfide)
- C=S.CCC(N)(Br)OC: barrier 3.72 ± 0.03 eV

* * *

From O=C1CC(O)OCO1
- C=O.O=CCC(=O)O: barrier 1.96 ± 0.01 eV  (loss of formaldehyde)
- O=CCC(=O)OCO: barrier 2.07 ± 0.01 eV
- C=C(O)OCOC=O: barrier 2.25 ± 0.01 eV
- O=C1CC(OCO)O1: barrier 2.72 ± 0.01 eV
- O=CCC(O)OC=O: barrier 2.82 ± 0.01 eV
- O=C(/C=C/O)OCO: barrier 3.07 ± 0.01 eV
- OC1=CC(O)OCO1: barrier 3.11 ± 0.02 eV  ([1,3] hydrogen shift)

* * *

From CCC(C)NPNN
- CCC(C)N.NN=P: barrier 2.23 ± 0.02 eV
- CCC(C)NP=N.N: barrier 2.28 ± 0.02 eV  (loss of ammonia)

* * *

From C[C@H]1CB(S)[C@]1(F)[C@@H](O)Br
- Br.C[C@H]1CB(S)[C@]1(F)C=O: barrier 1.18 ± 0.03 eV  (loss of hydrogen bromide)
- CC(CB(S)Br)/C(F)=C/O: barrier 1.19 ± 0.03 eV
- CC(CB(O)S)/C(F)=C/Br: barrier 1.30 ± 0.03 eV
- C[C@@H](CB=S)[C@@H](F)[C@@H](O)Br: barrier 2.08 ± 0.03 eV
- CC(C)[C@]1(F)B(S)O[C@H]1Br: barrier 2.09 ± 0.03 eV
- CC1CB(S)/C1=C(/O)Br.F: barrier 2.84 ± 0.03 eV  (loss of hydrogen fluoride)

* * *

From NC(=O)C1CS1.O/C(Cl)=C(\F)Br
- N[C@](O)([C@@H]1CS1)[C@@](F)(Br)C(=O)Cl: barrier 0.45 ± 0.04 eV  (addition)
- N=C(O[C@](O)(Cl)[C@H](F)Br)[C@H]1CS1: barrier 1.77 ± 0.04 eV  (addition)
- O=C(N[C@](O)(Cl)[C@H](F)Br)[C@H]1CS1: barrier 2.52 ± 0.04 eV  (addition)